Lowest calculated barriers found (electronic energies, gas phase; reactants and products apart; closed-shell steps only)

From C#CC#CCN.C/C=C(\O)NO

| product | reaction energy (kJ/mol) | barrier (kJ/mol) |
|---|---|---|
| C#CC(=C=CN)C(O)(CC)NO | -96 ± 4 | 152 ± 4 |

From C=C=C(S)N(C)O

| product | reaction energy (kJ/mol) | barrier (kJ/mol) |
|---|---|---|
| C=C/C(S)=[N+](/C)[O-] | -88 ± 2 | 78 ± 2 |
| C=C=C([S-])[NH+](C)O | 37 ± 2 | 117 ± 2 |
| C=C(O)/C(S)=N/C | -244 ± 2 | 205 ± 2 |
| C=C(O)/C(S)=N\C | -227 ± 2 | 208 ± 9 |
| C=C=C(S)N=C.O | -96 ± 2 | 227 ± 2 |

From CN(P)CCO.NC1(O)CS1

| product | reaction energy (kJ/mol) | barrier (kJ/mol) |
|---|---|---|
| CN(P)CCO.N=C1CS1.O | 73 ± 3 | 164 ± 3 |

From N/C(=C\Cl)CS.NO/C(F)=C\O

| product | reaction energy (kJ/mol) | barrier (kJ/mol) |
|---|---|---|
| N=C(CS)[C@@H](Cl)[C@H](O)[C@H](F)ON | -122 ± 4 | 171 ± 4 |
| NO[C@@H](F)[C@@H](O)SC/C(N)=C/Cl | -118 ± 4 | 177 ± 9 |
| NO[C@@](F)(CO)[C@H](Cl)/C(N)=C/S | -111 ± 4 | 179 ± 4 |
| NO/C(F)=C\O[C@@H](Cl)[C@H](N)CS | -37 ± 4 | 260 ± 4 |

From C[C@@](N)(S)[C@](C)(Cl)C#N

| product | reaction energy (kJ/mol) | barrier (kJ/mol) |
|---|---|---|
| C[C@@]([NH3+])([S-])[C@](C)(Cl)C#N | 85 ± 3 | 147 ± 3 |

From C1Oc2nn[nH]c2OP1

| product | reaction energy (kJ/mol) | barrier (kJ/mol) |
|---|---|---|
| C1Oc2n[nH]nc2OP1 | -29 ± 3 | 186 ± 3 |
| C1OC2=NN=NC2OP1 | 90 ± 3 | 234 ± 3 |
| C=POc1[nH]nnc1O | 15 ± 3 | 258 ± 3 |
| C1Oc2nnn[c-]2[OH+]P1 | 276 ± 3 | 358 ± 3 |

From O=C=C=C=C1[C@H]2N[C@@H]12

| product | reaction energy (kJ/mol) | barrier (kJ/mol) |
|---|---|---|
| N=CC=C=C=C=C=O | -212 ± 2 | 78 ± 2 |
| NC1=CC1=C=C=C=O | -96 ± 2 | 219 ± 9 |

From CC(C)=NCC(C)C

| product | reaction energy (kJ/mol) | barrier (kJ/mol) |
|---|---|---|
| C=CC.C=NC(C)C | 123 ± 2 | 260 ± 2 |